Isomers, calculated energies in eV (electronic energies, gas phase; best shapes found)

| isomer | energy |
|---|---|
| N=C/C(N)=C(/N)CO | 0.00 |
| N=C1CNC1(N)CO | 0.70 ± 0.02 |
| N[C@@]12CO[C@]1(N)CN2 | 1.12 ± 0.02 |

---

| isomer | energy |
|---|---|
| C=C(CO)C(C)OC | 0.00 |
| CO/C=C/C(C)OC | 0.33 ± 0.01 |
| COC(C)C1COC1 | 0.47 ± 0.01 |
| COC(C)[C-]1C[OH+]C1 | 4.11 ± 0.01 |

---

| isomer | energy |
|---|---|
| C[C@@H](N)[C@@H](C)NNC=S | 0.00 |
| C[C@@H](N)[C@H]1C[C@H](S)NN1 | 0.11 ± 0.03 |
| C[C@@H](N)[C@@H](C)N/N=C/S | 0.45 ± 0.03 |
| C[C-](NNC=S)C(C)[NH3+] | 2.85 ± 0.03 |

---

| isomer | energy |
|---|---|
| CC1(C)CONC1=N | 0.00 |
| CCC(C)(C#N)ON | 0.08 ± 0.02 |
| CC(C)(C#N)CON | 0.13 ± 0.02 |

---

| isomer | energy |
|---|---|
| C=C1C[C@@H](C)O[C@H](C)C1 | 0.00 |
| C[C@@H]1C[C@]2(C)C[C@@H](C2)O1 | 0.42 ± 0.02 |
| C=COC(C)CC(=C)C | 0.89 ± 0.02 |
| C[C@@H](O)C[C@]1(C)C=CC1 | 0.99 ± 0.02 |

---

| isomer | energy |
|---|---|
| C=C=C(C#CC)C=O | 0.00 |
| C#CC(=C=CC)C=O | 0.13 ± 0.01 |
| C#C/C(C#CC)=C\O | 0.23 ± 0.01 |
| C=C1C2=COC(C)=C12 | 1.03 ± 0.02 |
| C=C1C(C)=C=C1C=O | 2.29 ± 0.09 |
| C=C1C2=C=C(C)OC12 | 2.70 ± 0.02 |